Calculated reactions (gas phase, electronic energies; machine-learned potential)

Reactions of C=C(CC)C(C)([SiH3])N(C)C
- C=NC.CC/C(C)=C(\C)[SiH3]: activation energy 49.8 ± 0.8 kcal/mol
- C=C(CC)C(C)[SiH2]N(C)C: activation energy 59.3 ± 0.7 kcal/mol
- CC[C@@H]1CCN(C)[C@@]1(C)[SiH3]: activation energy 75.5 ± 2.1 kcal/mol
- CC[C@@H]1CCN(C)[C@]1(C)[SiH3]: activation energy 75.9 ± 2.1 kcal/mol